Computed reactions and their energies (gas phase, electronic energies; relative to separate molecules; machine-learned potential, ±0.03 eV)

From C1=CN=CC1.CCC#CC#N

| product | reaction energy (eV) |
|---|---|
| CCC1=C(C#N)[C@@H]2C[C@H]1C=N2 | -1.69 |
| CC=C=C(C#N)C1CC=NC1 | -0.95 |
| CC/C(=C\C#N)C1C=CC=N1 | -1.73 |
| C[C@@H](C#CC#N)[C@@H]1C=NCC1 | -0.87 |